Isomers by computed energy, kcal/mol (gas phase, no zero-point energy; best shapes found)

CNC(C)(C)/C(C)=C\O  0.0
CN1C(C)(C)C1(C)CO  15.8 ± 0.6
CN[C@@]1(C)C[C@]1(C)CO  16.1 ± 0.6

CC1(C)CC(=O)NC(CF)C1  0.0
CC(C)(C)CC(=O)/N=C\CF  28.6 ± 0.8
CC(C)(C)C/C(O)=N/C=C\F  32.1 ± 0.8

CCC1(C(=O)Br)CC1  0.0
CCC(=C=O)CCBr  8.0 ± 0.6
CC[C@@]1(C=O)C[C@H]1Br  12.9 ± 0.6
OC1=C(CCBr)CC1  18.6 ± 0.6

O=CCC1(O)N=CCO1  0.0
O=CC/C(O)=N/C=C\O  5.2 ± 0.6
O=CCC(=O)/N=C\CO  6.9 ± 0.6

CS(=O)(=O)C1C(=N)C=NC1=O  0.0
CS(=O)(=O)CC(=O)/N=C\C#N  6.7 ± 0.8
CS(=O)(=O)/C=C(O)\N=C/C#N  20.8 ± 0.8
C=S1(=O)CC(=O)NC(C#N)O1  40.2 ± 0.8
C=S(C)(=O)OC(C#N)N=C=O  50.4 ± 0.8
C=S(=O)(O)CC(=O)/N=C\C#N  54.3 ± 0.8

CC1=COC(Br)N1C  0.0
CC1=C(Br)OCN1C  14.2 ± 0.6
C=[N+](C)/C(C)=C(\[O-])Br  18.1 ± 0.6

CC1=NCC(=O)O1  0.0
O=C1CC(O)C=N1  18.5 ± 0.5
CC(=O)/N=C\C=O  27.9 ± 0.5
C=C1N=CC(O)O1  30.3 ± 0.5
C/C(O)=N/C=C=O  34.5 ± 0.5
CC1=N[C@@H]2O[C@@H]2O1  35.6 ± 0.5
C=C(O)/N=C\C=O  43.7 ± 0.5
CC(=O)N=C=CO  48.1 ± 0.5

CN(C)/C=C\Cl  0.0
[CH2-]/[N+](C)=C\CCl  20.7 ± 0.4
CN(C)[C]CCl  28.3 ± 0.4

CCC1(C)SCCC1(C)C  0.0
C=C(C)C(C)(CC)SCC  18.5 ± 0.7
CCS[C@@]1(C)[C@H](C)C1(C)C  24.5 ± 0.7

CC(=S)C(=O)C#CCO  0.0
CC(=S)C(O)=C=C=CO  0.6 ± 0.6
CC1=[S+]C(C[O-])=CC1=O  15.0 ± 2.1
CC(=S)C(O)=C=C1CO1  20.1 ± 0.6
C=C1SC1(O)C#CCO  20.7 ± 0.6